Isomers, calculated energies in kcal/mol (electronic energies, gas phase; best shapes found; from a machine-learned potential)

isomer,energy
O=C(Br)C1=C(Cl)SCC1Cl,0.0
O=C1C(Br)=C(Cl)SCC1Cl,7.5 ± 0.7
OC1=C(Cl)CSC(Cl)=C1Br,15.4 ± 0.7
C=C(Cl)C(=O)C(Br)C(=S)Cl,27.4 ± 0.7
O=C1[C@@H](Br)C(Cl)=[S+][CH-][C@@H]1Cl,45.2 ± 0.7
Cl[C@@H]1CS[C@]2(Cl)OC1=C2Br,67.9 ± 0.7

isomer,energy
COCC(O)CC=O,0.0
COCC(O)/C=C/O,10.2 ± 0.3
COC[C@@H]1C[C@@H](O)O1,13.2 ± 0.3

isomer,energy
C[C@@H](Br)[C@]1(C)CC=CP1,0.0
C/C(Br)=C1/CCC(P)C1,2.9 ± 0.6
C/C(Br)=C(\C)CCC=P,19.4 ± 0.6
C/C(Br)=C(\C)C/C=C\P,20.6 ± 0.6
C[C@@H](Br)[C@]1(C)C[C@@H]1C=P,23.3 ± 0.6

isomer,energy
COC(=O)CCCC(N)=O,0.0
COC1(N)CCCC(=O)O1,14.6 ± 0.7
CO[C@@]12CCC[C@@](O)(N1)O2,38.0 ± 0.7

isomer,energy
C=C(C)C1CCCOC1,0.0
C=CC[C@@H]1COC[C@@H]1C,6.5 ± 0.4
C=CCC(CO)C(=C)C,12.8 ± 0.4
C=CCC1COC1(C)C,16.9 ± 0.4
C=CCC(CO)C1CC1,22.3 ± 0.4

isomer,energy
C[C@@H]1CN(C)[C@@H]1Br,0.0
CN1CC(C)(Br)C1,3.7 ± 0.5
C=C(Br)CN(C)C,6.0 ± 0.5